Calculated reactions, lowest barriers found (electronic energies, gas phase; reactants and products apart; closed-shell steps only)

From C#CC1(SN=O)CC1
  C#CC(=S)CCN=O   barrier 133 ± 3 kJ/mol, energy change -18 ± 2 kJ/mol
  C#CC1=CC1.ON=S   barrier 267 ± 9 kJ/mol, energy change 212 ± 2 kJ/mol

From CC1=CNNS1.CSSNC=S
  CSSN[C@H](S)[C@]1(C)C=NNS1   barrier 106 ± 4 kJ/mol, energy change -79 ± 4 kJ/mol
  CSSNC(S)N1C=C(C)SN1   barrier 116 ± 4 kJ/mol, energy change -31 ± 4 kJ/mol
  CSS/N=C/SC1(C)CNNS1   barrier 127 ± 4 kJ/mol, energy change -58 ± 4 kJ/mol
  CSS/N=C\S[C@H]1NNS[C@@H]1C   barrier 192 ± 4 kJ/mol, energy change -63 ± 4 kJ/mol

From CSC(C)(C)N(C)N
  C=NC(C)(C)SC.N   barrier 300 ± 2 kJ/mol, energy change -43 ± 2 kJ/mol
  CN=N.CSC(C)C   barrier 451 ± 2 kJ/mol, energy change 56 ± 2 kJ/mol

From NC(=O)CCCC=O
  NC1=CCCC(O)O1   barrier 171 ± 2 kJ/mol, energy change 59 ± 2 kJ/mol
  N/C(O)=C/CCC=O   barrier 300 ± 2 kJ/mol, energy change 102 ± 2 kJ/mol
  N.O=C=CCCC=O   barrier 324 ± 2 kJ/mol, energy change 160 ± 2 kJ/mol
  C=CCC(N)=O.C=O   barrier 335 ± 2 kJ/mol, energy change 134 ± 2 kJ/mol
  CCCC=O.N=C=O   barrier 367 ± 2 kJ/mol, energy change 68 ± 2 kJ/mol

From FC1=C(F)S1.FCC#CN=S
  FC=C=C(N=S)[C@]1(F)S[C@H]1F   barrier 79 ± 9 kJ/mol, energy change -308 ± 9 kJ/mol

From CC1=CCN(C#C[SiH2]P)O1
  CC(=O)C1CN1C#C[SiH2]P   barrier 99 ± 9 kJ/mol, energy change -100 ± 3 kJ/mol

From CC(C)C1CC(=S)C=NO1
  C=CC(C)C.O=NC=C=S   barrier 311 ± 3 kJ/mol, energy change 230 ± 3 kJ/mol
  CC(C)/C=C/C(=S)CN=O   barrier 382 ± 3 kJ/mol, energy change 111 ± 3 kJ/mol

From NC1(Cl)OCC(=O)OC1=O
  Cl.N=C1OCC(=O)OC1=O   barrier 112 ± 3 kJ/mol, energy change 72 ± 3 kJ/mol
  NC1(Cl)OCC(=O)O1.[C-]#[O+]   barrier 239 ± 3 kJ/mol, energy change 23 ± 3 kJ/mol
  NC(Cl)(OC=C=O)C(=O)O   barrier 271 ± 3 kJ/mol, energy change 133 ± 3 kJ/mol

From Cc1ccc(C(CC=O)CCN)cc1
  CC1=C[C@H]2C(=O)C[C@@H](CCN)C2=CC1   barrier 336 ± 4 kJ/mol, energy change 47 ± 4 kJ/mol

From N=C(OB1C=N1)SN
  C=NB=O.N#CSN   barrier 154 ± 3 kJ/mol, energy change -70 ± 2 kJ/mol

From CC#CC(CC#N)CC=O
  C=COC(C)=C=CCC#N   barrier 214 ± 3 kJ/mol, energy change 84 ± 3 kJ/mol
  CC#C[C@H]1C=C=N[C@@H](O)C1   barrier 263 ± 3 kJ/mol, energy change 205 ± 3 kJ/mol
  CC#C[C@H]1C=C=N[C@H](O)C1   barrier 264 ± 3 kJ/mol, energy change 209 ± 3 kJ/mol
  C=C=N.CC#C/C=C/C=O   barrier 269 ± 3 kJ/mol, energy change 189 ± 3 kJ/mol
  C=C=O.CC=C=CCC#N   barrier 295 ± 3 kJ/mol, energy change 106 ± 3 kJ/mol
  CC1=C=C(CC#N)CC1O   barrier 357 ± 3 kJ/mol, energy change 170 ± 9 kJ/mol
  C#N.C=C(C#CC)CC=O   barrier 371 ± 9 kJ/mol, energy change 120 ± 3 kJ/mol
  CC1=CC(CC=O)C=C=N1   barrier 442 ± 9 kJ/mol, energy change 122 ± 3 kJ/mol

From C=CN(C#CNC)CC
  CC[N+]1=CCC(NC)=[C-]1   barrier 123 ± 3 kJ/mol, energy change 9 ± 3 kJ/mol
  C/C=N/C#CNC.C=C   barrier 236 ± 3 kJ/mol, energy change 72 ± 3 kJ/mol
  C=CN([C]/C=N\C)CC   barrier 286 ± 3 kJ/mol, energy change 35 ± 3 kJ/mol
  C=C.C=CNC#CNC   barrier 338 ± 3 kJ/mol, energy change 93 ± 3 kJ/mol